Lowest calculated barriers found (electronic energies, gas phase; reactants and products apart; closed-shell steps only)

reactant: B[C@H](S)C(=C)[C@@](C)(O)OC
product: BC(S)C(=C)C(C)=O.CO
barrier: 42.6 ± 0.7 kcal/mol
reaction energy: 8.7 ± 0.7 kcal/mol

reactant: B[C@H](S)C(=C)[C@@](C)(O)OC
product: BC(S)C(=C)C(=O)OC.C
barrier: 78.9 ± 0.7 kcal/mol
reaction energy: -5.8 ± 0.7 kcal/mol

* * *

reactant: C=C=C1NC=C1N
product: C=C=C=C(N)C=N
barrier: 27.6 ± 0.5 kcal/mol
reaction energy: -20.8 ± 0.5 kcal/mol

reactant: C=C=C1NC=C1N
product: CC#CNC=C=N
barrier: 50.1 ± 0.5 kcal/mol
reaction energy: 1.1 ± 0.5 kcal/mol

reactant: C=C=C1NC=C1N
product: C=CC1=C(N)C=N1
barrier: 64.0 ± 0.5 kcal/mol
reaction energy: 3.0 ± 0.5 kcal/mol

reactant: C=C=C1NC=C1N
product: C=C=CNC=C=N
barrier: 90.8 ± 0.5 kcal/mol
reaction energy: -0.3 ± 0.5 kcal/mol

* * *

reactant: CO[C@]1(C)C=NC[C@H](O)S1
product: CO[C@@]1(C)S[C@@H]1NCC=O
barrier: 49.1 ± 0.8 kcal/mol
reaction energy: 10.1 ± 0.7 kcal/mol

reactant: CO[C@]1(C)C=NC[C@H](O)S1
product: COC(C)(S)/C=N\CC=O
barrier: 56.4 ± 0.7 kcal/mol
reaction energy: 13.1 ± 0.7 kcal/mol

reactant: CO[C@]1(C)C=NC[C@H](O)S1
product: C=C1C=NCC(O)S1.CO
barrier: 60.8 ± 0.7 kcal/mol
reaction energy: 15.1 ± 0.7 kcal/mol

reactant: CO[C@]1(C)C=NC[C@H](O)S1
product: COC1(C)C=NC=CS1.O
barrier: 64.7 ± 0.7 kcal/mol
reaction energy: 7.8 ± 0.7 kcal/mol

reactant: CO[C@]1(C)C=NC[C@H](O)S1
product: CC1=CN=CC(O)S1.CO
barrier: 65.8 ± 0.7 kcal/mol
reaction energy: 10.7 ± 0.7 kcal/mol

reactant: CO[C@]1(C)C=NC[C@H](O)S1
product: C.COC1=CN=CC(O)S1
barrier: 75.4 ± 0.7 kcal/mol
reaction energy: 18.8 ± 0.7 kcal/mol

* * *

reactant: CO[C@]1(CO)C[C@@H](C)O1
product: C=CC.COC(=O)CO
barrier: 55.2 ± 0.4 kcal/mol
reaction energy: -5.8 ± 0.4 kcal/mol

reactant: CO[C@]1(CO)C[C@@H](C)O1
product: C=C(CO)OC.CC=O
barrier: 58.1 ± 0.4 kcal/mol
reaction energy: 15.0 ± 0.4 kcal/mol

reactant: CO[C@]1(CO)C[C@@H](C)O1
product: C=CCC(O)(CO)OC
barrier: 70.1 ± 0.4 kcal/mol
reaction energy: -2.0 ± 0.4 kcal/mol

reactant: CO[C@]1(CO)C[C@@H](C)O1
product: COC(C)CC(=O)CO
barrier: 72.2 ± 0.4 kcal/mol
reaction energy: -13.6 ± 0.4 kcal/mol

reactant: CO[C@]1(CO)C[C@@H](C)O1
product: CC1C/C(=C\O)O1.CO
barrier: 75.4 ± 0.4 kcal/mol
reaction energy: 27.5 ± 0.4 kcal/mol

* * *

reactant: N[C@H]1[C@H]2S[C@@H](O)[C@@H]12
product: N[C@H]1[C@@H](S)[C@H]1C=O
barrier: 17.9 ± 0.5 kcal/mol
reaction energy: -4.2 ± 0.5 kcal/mol

reactant: N[C@H]1[C@H]2S[C@@H](O)[C@@H]12
product: N=C[C@@H]1C[C@H](O)S1
barrier: 55.5 ± 2.1 kcal/mol
reaction energy: -14.8 ± 0.5 kcal/mol

reactant: N[C@H]1[C@H]2S[C@@H](O)[C@@H]12
product: [NH3+][C@@H]1[CH-][C@@H]1SC=O
barrier: 57.0 ± 0.5 kcal/mol
reaction energy: 51.4 ± 0.5 kcal/mol

reactant: N[C@H]1[C@H]2S[C@@H](O)[C@@H]12
product: NC1C=C1.OC=S
barrier: 78.5 ± 0.6 kcal/mol
reaction energy: 39.5 ± 0.5 kcal/mol

* * *

reactant: C#CC(N)Br.C1=NPCC1
product: C=C([C@H]1CCP=N1)[C@H](N)Br
barrier: 27.6 ± 0.7 kcal/mol
reaction energy: -36.5 ± 0.7 kcal/mol

* * *

reactant: CC1(C(F)(S)S)CO1
product: CC1(C(=S)S)CO1.F
barrier: 38.9 ± 0.6 kcal/mol
reaction energy: 1.1 ± 0.6 kcal/mol

reactant: CC1(C(F)(S)S)CO1
product: CC1(C(F)=S)CO1.S
barrier: 44.3 ± 0.6 kcal/mol
reaction energy: 13.5 ± 0.6 kcal/mol

reactant: CC1(C(F)(S)S)CO1
product: C[C@]1(S)CO[C@@]1(F)S
barrier: 56.1 ± 0.6 kcal/mol
reaction energy: -9.8 ± 0.6 kcal/mol

reactant: CC1(C(F)(S)S)CO1
product: C=C(CO)C(F)(S)S
barrier: 61.0 ± 0.6 kcal/mol
reaction energy: -5.6 ± 0.6 kcal/mol

reactant: CC1(C(F)(S)S)CO1
product: CC(OCF)=C(S)S
barrier: 76.7 ± 0.6 kcal/mol
reaction energy: -7.8 ± 0.6 kcal/mol

* * *

reactant: CC/C=C/C(O)N=N
product: CCC/C=C\O.N#N
barrier: 19.0 ± 0.6 kcal/mol
reaction energy: -51.1 ± 0.6 kcal/mol

reactant: CC/C=C/C(O)N=N
product: CC/C=C/[CH-][OH2+].N#N
barrier: 37.8 ± 0.7 kcal/mol
reaction energy: 29.1 ± 0.6 kcal/mol

reactant: CC/C=C/C(O)N=N
product: C/C=C/[C@H]1[C@H](O)N1N
barrier: 58.2 ± 0.6 kcal/mol
reaction energy: 15.8 ± 0.6 kcal/mol

* * *

reactant: C=CN(C#CCO)C(=O)CC
product: C=C[N+](=C=CCO)/C([O-])=C/C
barrier: 58.0 ± 0.8 kcal/mol
reaction energy: 53.1 ± 2.2 kcal/mol

reactant: C=CN(C#CCO)C(=O)CC
product: C=CN1[C][C@H](CO)[C@H](C)C1=O
barrier: 59.5 ± 0.8 kcal/mol
reaction energy: 0.2 ± 0.8 kcal/mol

reactant: C=CN(C#CCO)C(=O)CC
product: C=CN1[C]C(CO)CCC1=O
barrier: 63.7 ± 0.8 kcal/mol
reaction energy: 4.5 ± 0.8 kcal/mol

reactant: C=CN(C#CCO)C(=O)CC
product: C#CN(C=C)C(=O)CC.C=O
barrier: 73.8 ± 0.8 kcal/mol
reaction energy: 20.3 ± 0.8 kcal/mol

reactant: C=CN(C#CCO)C(=O)CC
product: C=CN(/C=C1\CO1)C(=O)CC
barrier: 81.1 ± 0.8 kcal/mol
reaction energy: 4.8 ± 0.8 kcal/mol

* * *

reactant: CCC(CS)(SC)C(=O)Br
product: Br.CCC1(SC)CSC1=O
barrier: 33.5 ± 0.7 kcal/mol
reaction energy: 9.3 ± 0.7 kcal/mol

reactant: CCC(CS)(SC)C(=O)Br
product: C=S.CC/C(SC)=C(\O)Br
barrier: 52.4 ± 0.7 kcal/mol
reaction energy: 46.6 ± 0.7 kcal/mol

reactant: CCC(CS)(SC)C(=O)Br
product: C=S.CC/C(CS)=C(/O)Br
barrier: 53.5 ± 0.7 kcal/mol
reaction energy: 44.7 ± 0.7 kcal/mol

reactant: CCC(CS)(SC)C(=O)Br
product: C=C.CS/C(CS)=C(/O)Br
barrier: 67.0 ± 0.7 kcal/mol
reaction energy: 45.7 ± 0.7 kcal/mol

* * *

reactant: C/C=C(N)/C(C)=C(\Br)NC
product: CCC(=N)/C(C)=C(\Br)NC
barrier: 67.2 ± 0.7 kcal/mol
reaction energy: -1.2 ± 0.7 kcal/mol

reactant: C/C=C(N)/C(C)=C(\Br)NC
product: CNC1(Br)[C@H](C)C(=N)[C@H]1C
barrier: 70.4 ± 0.7 kcal/mol
reaction energy: -4.5 ± 0.7 kcal/mol

* * *

reactant: CC(=N)/C(=C/S)C(C)=S
product: CC(=N)/C(C=S)=C(\C)S
barrier: 3.1 ± 0.7 kcal/mol
reaction energy: -0.4 ± 0.6 kcal/mol

reactant: CC(=N)/C(=C/S)C(C)=S
product: CC(=S)/C(C=S)=C(\C)N
barrier: 49.3 ± 0.7 kcal/mol
reaction energy: -9.8 ± 0.6 kcal/mol

reactant: CC(=N)/C(=C/S)C(C)=S
product: C.CC(=N)C(=C=S)C=S
barrier: 64.8 ± 0.7 kcal/mol
reaction energy: 17.8 ± 0.6 kcal/mol